Calculated reactions, lowest barriers found (electronic energies, gas phase; products apart; ±0.02 eV)

Start: CN(C)C(C)(O)CS

| product | barrier (eV) | reaction energy (eV) |
|---|---|---|
| CC(=O)CS.CNC | 1.57 | 0.50 |
| C/C(=C/S)N(C)C.O | 2.33 | 0.66 |
| CC(=O)N(C)C.CS | 2.84 | -0.12 |
| CCC(=O)N(C)C.S | 3.10 | -0.26 |
| C.CN(C)C(=O)CS | 3.23 | -0.21 |

* * *

Start: C=C(NCC=O)OC

| product | barrier (eV) | reaction energy (eV) |
|---|---|---|
| C=COCC(=N)OC | 2.37 | 0.13 |
| CO/C(C)=N\CC=O | 2.53 | -0.28 |
| C=C=NCC=O.CO | 2.68 | 1.27 |
| C=C(OC)N1CC1O | 2.76 | 0.90 |
| CCC(=O)NCC=O | 2.95 | -1.53 |
| COC1=NCCOC1 | 3.53 | -0.42 |